Isomers, calculated energies in kJ/mol (electronic energies, gas phase; best shapes found; from a machine-learned potential)

isomer,energy
C/C(Br)=C(C)\C=C\C=O,0
C=C(C=O)/C(C)=C(\C)Br,16 ± 3
C/C(Br)=C(/C)C1=CC1O,161 ± 3
CC(=C1C=C1)C(C)(O)Br,195 ± 3

---

isomer,energy
C=CC(/C=C/C)CN,0
C/C=C/[C@H]1CN[C@@H]1C,23 ± 2
C=C[C@H]1[C@H](C)[C@H]1CN,23 ± 2
C[C@H]1C[C@@H]2[C@@H](CN)[C@@H]21,46 ± 2
C/C=C/C1[CH-]C[NH2+]C1,242 ± 2

---

isomer,energy
C=C/C(N=O)=N/C,0
C=C/C(N=O)=N\C,0
C=CC1=NON1C,68 ± 9
C=NON=C=CC,116 ± 9

---

isomer,energy
CC1=C(CCBr)C(=O)NC1,0
Cc1c[nH]c(O)c1CCBr,50 ± 3
CC1=C(CCBr)C(O)=NC1,52 ± 3
C/C(=C\CCBr)CN=C=O,90 ± 3
CC1=C[NH2+]C([O-])=C1CCBr,164 ± 3
CC1C=[NH+]C([O-])=C1CCBr,167 ± 3

---

isomer,energy
CC1CCN(S)C1=O,0
COC1=NCCC1S,52 ± 2
COC1=CCCN1S,160 ± 2

---

isomer,energy
NC(F)CC1(O)CC=CC1,0
C=CCCC(=O)CC(N)F,24 ± 3
C=C(CCC=O)CC(N)F,50 ± 3
N[C@H](F)C[C@]12CC[C@H](C1)O2,72 ± 3

---

isomer,energy
CC1(N)CCC(N)=NC1,0
CC1(N)CCC(=N)NC1,3 ± 3
CC1(CN)CCC(=N)N1,11 ± 3
C[C@]12CC[C@](N)(NC1)N2,25 ± 3
CC1(N)CC=C(N)NC1,35 ± 3
CC(N)(CN)CCC#N,36 ± 3
CCC(=N)NCC(C)=N,46 ± 3

---

isomer,energy
N=C=C/C(Br)=C/C=C/S,0
NC1=CC1(Br)/C=C/C=S,77 ± 3
N[C@]12C[C@@]1(Br)C=C2C=S,91 ± 3
NC1=CC1(Br)C=C=CS,152 ± 3

---

isomer,energy
N=NC/N=C/OCS,0
N=NC/[NH+]=C/OC[S-],69 ± 2
[NH-]/N=C\[NH+]=C\OCS,104 ± 2

---

isomer,energy
C[C@]1(Cl)OCCC(=O)[C@@H]1Cl,0
CC(=O)C(Cl)C(=O)CCCl,14 ± 3
CC1(Cl)OCCC(O)=C1Cl,17 ± 3
C[C@]1(Cl)OCC=C(O)[C@@H]1Cl,38 ± 3
C=C(Cl)C(Cl)C(=O)CCO,80 ± 3